Easiest reactions found, calculated (gas phase, electronic energies; products apart; machine-learned potential, ±2 kcal/mol)

From CC1(CN=S)CN1
* C=NS.CC1=NC1, reaction energy 14.7 kcal/mol, activation energy 34.1 kcal/mol
* C/C(=C/N=S)CN, reaction energy -17.1 kcal/mol, activation energy 46.4 kcal/mol
* C=C1CN1.C=NS, reaction energy 22.9 kcal/mol, activation energy 50.1 kcal/mol
* CC1(/C=N/S)CN1, reaction energy -19.1 kcal/mol, activation energy 51.6 kcal/mol  ([1,3] hydrogen shift)
* C/N=C(/C)CN=S, reaction energy -8.5 kcal/mol, activation energy 66.5 kcal/mol
* C=C(CN)CN=S, reaction energy -6.6 kcal/mol, activation energy 69.4 kcal/mol